Calculated reactions, lowest barriers found (electronic energies, gas phase; products in contact; machine-learned potential, ±0.8 kcal/mol)

# [O-]CCC(Cl)Oc1ccccc1

| product | reaction energy (kcal/mol) | barrier (kcal/mol) |
|---|---|---|
| [Cl-].c1ccc(OC2CCO2)cc1 | -23.1 | 12.2 |
| C=COc1ccccc1.C=O.[Cl-] | -16.7 | 15.8 |
| OCC[C-](Cl)Oc1ccccc1 | 9.4 | 17.7 |
| OC/C=C/Cl.[O-]c1ccccc1 | -15.2 | 40.5 |
| OC/C=C/Oc1ccccc1.[Cl-] | -36.1 | 41.1 |
| O[CH-]CC(Cl)Oc1ccccc1 | 37.6 | 62.0 |